Isomers, calculated energies in kcal/mol (gas phase, no zero-point energy; best shapes found; from a machine-learned potential, ±0.7 kcal/mol)

| isomer | energy |
|---|---|
| COC(S)(N=O)OCF | 0 |
| COC1(OCF)SN1O | 4 |
| COC([S-])([NH+]=O)OCF | 11 |

---

| isomer | energy |
|---|---|
| CCC(=S)OC(=S)CC | 0 |
| C/C=C(/O)SC(=S)CC | 0 |
| C/C=C1/OC(S)(CC)S1 | 11 |

---

| isomer | energy |
|---|---|
| CC/C(O)=C(/C#N)N(C)S | 0 |
| CCC(=O)C(=C=N)N(C)S | 19 |
| CC/C(O)=C1/[C]NSN1C | 35 |

---

| isomer | energy |
|---|---|
| N[C@H]1C[C@H]2OCOC2=CO1 | 0 |
| N=CC[C@H]1OCO[C@@H]1C=O | 4 |
| CC1OCO/C1=C/OC=N | 8 |
| N=CCC1OCO/C1=C/O | 13 |

---

| isomer | energy |
|---|---|
| C=C(O)/C(=C/C)CCl | 0 |
| C=C(O)C1(CCl)CC1 | 8 |
| C=C(Cl)OC(=C)CC | 12 |
| CCC1(CCl)CC1=O | 15 |
| C=C1OC1(CC)CCl | 21 |

---

| isomer | energy |
|---|---|
| CC(C)=C(C=N)C(C)CC=S | 0 |
| C=C(C)/C(=C\N)C(C)CC=S | 2 |
| CC1=C([C@H](C)CC=S)[C@@H](N)C1 | 9 |